Computed activation energies (electronic energies, gas phase; machine-learned potential, ±0.018 eV)

Reactions of C[C@H](/C=C/O)[C@H](O)CC=O
- C/C=C/CO.O=CCC=O: Ea = 2.22 eV
- C[C@@H]1[C@@H](CO)OC=C[C@H]1O: Ea = 2.22 eV
- C[C@H](/C=C/O)[C@H](O)/C=C\O: Ea = 2.34 eV
- C[C@H](/C=C/O)[C@H]1C[C@H](O)O1: Ea = 2.35 eV
- C[C@H](CC=O)[C@H](O)CC=O: Ea = 2.54 eV
- C[C@@H]1C[C@H](O)O[C@@H]1CC=O: Ea = 2.81 eV
- CC(=C/CC=O)/C=C/O.O: Ea = 3.12 eV
- CC/C=C/O.O=CCC=O: Ea = 3.96 eV